Computed reactions and barriers (gas phase, electronic energies; relative to separate molecules; closed-shell steps only; ±0.03 eV)

O=C(F)CC[C:1]#[N:2].[CH2-][S+](C)[CH3:3] → [CH2-][S+](C)[CH2:3][C:1](CCC(=O)F)=[NH:2] (addition): broken C3-H4; formed C1-C3, N2-H4; energy change -0.35 eV, barrier 3.97 eV